Dissociation: 4 computed examples (gas phase, no zero-point energy; products in contact)

(reaction energy; kJ/mol)
CCONC(Cl)NC | CCON/C=[NH+]/C.[Cl-] | -21 ± 2
CC1=C=NCC1OC[SiH3] | CC1=CC[N+]#C1.[O-]C[SiH3] | 82 ± 9
CSC#CC(N)Br | C[S+]=C=C=CN.[Br-] | 33 ± 2
CC/C(N)=C(\Br)NC | CCC(N)=C=[NH+]C.[Br-] | 83 ± 3